Calculated reactions, lowest barriers found (gas phase, no zero-point energy; reactants and products apart)

Reactions of CPC(N=O)N1CC1
- CP1C(N2CC2)[NH+]1[O-]: barrier 1.01 ± 0.02 eV; reaction energy +0.42 ± 0.02 eV
- CPO/N=C/N1CC1: barrier 1.67 ± 0.03 eV; reaction energy -1.04 ± 0.02 eV
- CP/C=N/CCN=O: barrier 1.93 ± 0.09 eV; reaction energy -0.60 ± 0.02 eV
- CP1C(N2CC2)N1O: barrier 2.01 ± 0.09 eV; reaction energy -0.20 ± 0.02 eV
- C1=NC1.CP/C=N/O: barrier 2.37 ± 0.02 eV; reaction energy +0.58 ± 0.02 eV
- C=[N+]1CO[N-]C1PC: barrier 2.61 ± 0.09 eV; reaction energy +1.13 ± 0.09 eV
- CP/C(=N\O)N1CC1: barrier 2.62 ± 0.02 eV; reaction energy -0.83 ± 0.02 eV
- CP(CN1CC1)#[N+][O-]: barrier 2.62 ± 0.03 eV; reaction energy -0.15 ± 0.09 eV
Reactions of C=C=NSC.S[Si@@H]1O[C@H]1Cl
- C=CN(SC)[Si@@]1(S)O[C@H]1Cl: barrier 0.86 ± 0.03 eV; reaction energy -2.24 ± 0.03 eV
- CS[N+]#CC[SiH]([S-])OCCl: barrier 1.50 ± 0.03 eV; reaction energy -2.03 ± 0.03 eV